Calculated relative energies of isomers, kJ/mol (gas phase, electronic energies; best shapes found; machine-learned potential, ±1.2 kJ/mol)

isomer,energy
C1C[C@@H]2CC[C@@H]2O1,0
C=C/C=C/CCO,14
C1C[C@H]2C[C@H](C2)O1,24
C=C/C=C\CCO,24
OCCC1C=CC1,70